Calculated reactions, lowest barriers found (gas phase, no zero-point energy; products apart; from a machine-learned potential)

N=C(S)CC(O)PS
* NC(=S)CC(O)PS, reaction energy -10.9 ± 0.6 kcal/mol, barrier 30.5 ± 0.6 kcal/mol
* C=C(N)S.O=CPS, reaction energy 24.0 ± 0.6 kcal/mol, barrier 42.0 ± 0.6 kcal/mol
* N=C(S)C/C=P/S.O, reaction energy 10.7 ± 0.6 kcal/mol, barrier 53.0 ± 0.6 kcal/mol
* N=C(S)C/C=P\S.O, reaction energy 7.8 ± 0.6 kcal/mol, barrier 54.9 ± 0.6 kcal/mol
* N=C(S)/C=C/PS.O, reaction energy 11.6 ± 0.6 kcal/mol, barrier 67.7 ± 0.6 kcal/mol
* N=C(S)CC=[PH](O)S, reaction energy 5.9 ± 0.6 kcal/mol, barrier 70.9 ± 0.6 kcal/mol

C=C=C(NO)C(CC)NC
* C=C/C(=[NH+]\[O-])C(CC)NC, reaction energy -22.4 ± 0.7 kcal/mol, barrier 24.9 ± 0.7 kcal/mol
* C=C(O)C(=N)C(CC)NC, reaction energy -60.5 ± 0.7 kcal/mol, barrier 43.8 ± 0.7 kcal/mol
* CCC(NC)C1=C(C)N1O, reaction energy 15.3 ± 0.7 kcal/mol, barrier 59.8 ± 0.7 kcal/mol

C=C(F)OC1=C(C#N)CO1
* C=C(F)OC(=O)C(=C)C#N, reaction energy -35.0 ± 0.7 kcal/mol, barrier 23.3 ± 0.7 kcal/mol
* N#CC1=C(CC(=O)F)OC1, reaction energy -31.5 ± 0.7 kcal/mol, barrier 61.2 ± 0.7 kcal/mol
* C#CF.N#CC1COC1=O, reaction energy 22.1 ± 0.7 kcal/mol, barrier 63.1 ± 0.7 kcal/mol
* F[C@@]12CN=C=C3CO[C@]31O2, reaction energy 54.1 ± 0.7 kcal/mol, barrier 67.2 ± 0.7 kcal/mol
* C=C(F)N=C=C1COC1=O, reaction energy -8.9 ± 0.7 kcal/mol, barrier 73.8 ± 0.7 kcal/mol

C#C/N=C(\C=O)C(C)(F)CN
* CC(F)(CN)C1=COC=C=N1, reaction energy 18.1 ± 0.8 kcal/mol, barrier 39.2 ± 0.8 kcal/mol
* C=C=NC(=C=O)C(C)(F)CN, reaction energy -8.6 ± 0.8 kcal/mol, barrier 48.6 ± 0.8 kcal/mol
* C#C/N=C1\[C@@H](O)NC[C@]1(C)F, reaction energy -8.0 ± 0.8 kcal/mol, barrier 57.2 ± 0.8 kcal/mol
* C[C@@](F)(CN)[C@H]1N=C=CC1=O, reaction energy 13.3 ± 0.9 kcal/mol, barrier 67.8 ± 0.8 kcal/mol
* C=C=N[C@@]1(C=O)C[C@@]1(F)CN, reaction energy -1.9 ± 0.8 kcal/mol, barrier 72.5 ± 0.8 kcal/mol

C=C=C(C)OC(=C)ON
* CC#CCCC(=O)ON, reaction energy -39.4 ± 0.6 kcal/mol, barrier 25.0 ± 0.6 kcal/mol

COC(=O)C(S)(CCCl)SN
* COC(=O)C([S-])(CCCl)[SH+]N, reaction energy 30.2 ± 0.8 kcal/mol, barrier 37.4 ± 0.8 kcal/mol
* C=CC(S)(SN)C(=O)OC.Cl, reaction energy 22.4 ± 0.8 kcal/mol, barrier 66.4 ± 0.8 kcal/mol
* COC(=O)/C(=C/CCl)SN.S, reaction energy 19.1 ± 0.8 kcal/mol, barrier 66.8 ± 2.1 kcal/mol
* CO.O=C1NSC1(S)CCCl, reaction energy 28.1 ± 0.8 kcal/mol, barrier 85.0 ± 0.8 kcal/mol
* CCCl.COC(=O)C(=S)SN, reaction energy 15.0 ± 0.8 kcal/mol, barrier 93.8 ± 0.8 kcal/mol